Calculated relative energies of isomers, eV (electronic energies, gas phase; best shapes found; machine-learned potential)

C=C(Br)[C@@H]1C(=C)[C@@H](N)[C@@]1(C)N < C#C[C@@H](N)[C@@](C)(N)/C=C(/C)Br < C#C[C@H]1N[C@H]([C@@H](C)Br)[C@]1(C)N
0.00, 0.56 ± 0.03, 0.64 ± 0.03

CC1=C(O)C(=O)CC1 < CC1CCC(=O)C1=O < CCC1CC(=O)C1=O < C[C@@H]1[C@@H]2CC(=O)[C@]12O < C=CC1CC(O)=C1O < C[C@@H]1[C@@H]2C=C(O)[C@]12O
0.00, 0.36 ± 0.01, 1.16 ± 0.01, 1.79 ± 0.01, 2.09 ± 0.01, 3.00 ± 0.01

C=C=C(O)SN(C=O)CC < C#CC(=O)SN(CC)CO < C#CC1(O)OCN(CC)S1 < CCN1COC=C=C(O)S1
0.00, 0.42 ± 0.03, 0.72 ± 0.03, 1.09 ± 0.03

C=C1CC(O)=C(N)C1OC < CO[C@@]12C[C@@H]1CC(O)=C2N < CO[C@H]1[C@]2(C)CC(=O)[C@]12N < C=C(C)C(OC)C(N)=C=O
0.00, 0.32 ± 0.03, 0.76 ± 0.03, 0.77 ± 0.03

CCc1oc(C)cc1C < C/C=C1\OC(C)C=C1C < C/C=C\C(C)=C\C(C)=O < CC=C=C(C)CC(C)=O < C=C1CC(C)(O)/C1=C\C < CC=C=C(C)/C=C(\C)O
0.00, 0.53 ± 0.02, 0.79 ± 0.02, 1.31 ± 0.02, 1.51 ± 0.02, 1.71 ± 0.02

C=CNC(=N)OC(C)=O < CC(=O)OCCN=C=N < C=C1OCCN=C(N)O1 < C=C1OCCNC(=N)O1 < C=C(O)OCCNC#N < C=C(O)OCCN=C=N < C#COCCNC(N)=O < C=NC(=N)OC(=C)OC
0.00, 0.18 ± 0.03, 0.88 ± 0.03, 0.97 ± 0.03, 1.23 ± 0.03, 1.37 ± 0.03, 1.52 ± 0.03, 1.79 ± 0.03